Lowest calculated barriers found (gas phase, no zero-point energy; reactants and products apart; closed-shell steps only; machine-learned potential)

C=CCC(=C)C.CCC(S)CO
→ C=CCC(C)(C)SC(CC)CO: barrier 45.4 ± 0.8 kcal/mol, ΔE -22.0 ± 0.8 kcal/mol
CN1COC1=C=C=S
→ C=NC.O=C=C=C=S: barrier 31.0 ± 0.6 kcal/mol, ΔE -7.9 ± 0.6 kcal/mol
→ C=O.CN=C=C=C=S: barrier 43.1 ± 0.6 kcal/mol, ΔE +8.9 ± 0.6 kcal/mol
→ C=NCOC#CC=S: barrier 68.6 ± 0.6 kcal/mol, ΔE +19.2 ± 0.6 kcal/mol
→ SC#CC12CN1CO2: barrier 90.5 ± 0.6 kcal/mol, ΔE +32.8 ± 0.6 kcal/mol
CC1(CN)CCSC1
→ C=CC(C)(CN)CS: barrier 76.0 ± 2.1 kcal/mol, ΔE +20.0 ± 0.6 kcal/mol
→ CCC(C)(C=S)CN: barrier 79.5 ± 2.1 kcal/mol, ΔE +17.7 ± 0.6 kcal/mol
→ CCC1(N)CCSC1: barrier 119.6 ± 0.6 kcal/mol, ΔE -1.9 ± 0.6 kcal/mol
F[C@]1(S)N[C@@H]2CN2S1
→ F.S=C1NC2CN2S1: barrier 24.5 ± 0.6 kcal/mol, ΔE -7.7 ± 0.6 kcal/mol
→ F.SC1=NC2CN2S1: barrier 33.9 ± 0.6 kcal/mol, ΔE -1.3 ± 0.6 kcal/mol
→ FC(=S)NC1CN1S: barrier 36.4 ± 0.6 kcal/mol, ΔE +0.4 ± 0.6 kcal/mol
→ F[C@]1([S-])[NH2+][C@@H]2CN2S1: barrier 48.0 ± 0.6 kcal/mol, ΔE +21.9 ± 0.6 kcal/mol
→ FC1=NC2CN2S1.S: barrier 49.1 ± 0.6 kcal/mol, ΔE +8.4 ± 0.6 kcal/mol
→ F/C(S)=N\C1CN1S: barrier 52.5 ± 0.6 kcal/mol, ΔE +10.2 ± 0.6 kcal/mol
→ [CH2-][N+]1=CNC(F)(S)S1: barrier 61.1 ± 2.1 kcal/mol, ΔE +30.4 ± 0.6 kcal/mol
C=C[C@H]1CNO[C@H]1N
→ C=CC(C=N)CNO: barrier 53.3 ± 0.6 kcal/mol, ΔE +9.1 ± 0.6 kcal/mol
CC1=C=NCN1.CP1CC(=O)N1
→ CC1(OC23CP2(C)=N3)C=NCN1: barrier -11.3 ± 0.8 kcal/mol, ΔE -49.1 ± 0.8 kcal/mol